Retro-[2+2] cycloaddition, calculated barrier and reaction energy (gas phase, electronic energies; products apart; closed-shell steps only)

(barrier, reaction energy; eV)
CC(ON)C1=NCN1 | C=N.CC(C#N)ON | 2.18 ± 0.09 | 0.01 ± 0.02
CC1=C(S)C(ON(C)C)O1 | CC#CS.CN(C)OC=O | 2.35 ± 0.03 | 0.44 ± 0.03
COC1C=CO1 | C#C.COC=O | 2.36 ± 0.01 | -0.02 ± 0.01
CC1(CCN)CC(=N)C1 | C=C(C)CCN.C=C=N | 2.44 ± 0.03 | 1.20 ± 0.03
CC1=C(C)[C@H]2CN(C)[C@@H]12 | C=NC.CC1=C(C)C=C1 | 2.62 ± 0.03 | 2.08 ± 0.03
C#COC(C)(C)[C@H]1C[C@@H](Cl)O1 | C#COC(C)(C)C=C.O=CCl | 2.63 ± 0.03 | 0.28 ± 0.03